Computed reactions, easiest found (gas phase, electronic energies; reactants and products apart; from a machine-learned potential, ±1.7 kJ/mol)

Reactant: C=CO.COCCC(=O)O
Product: CC=O.COCCC(=O)O
Reaction energy: -39 kJ/mol
Barrier: 47 kJ/mol

Reactant: C=CO.COCCC(=O)O
Product: COCCC(=O)OC(C)O
Reaction energy: -83 kJ/mol
Barrier: 104 kJ/mol

Reactant: C=CO.COCCC(=O)O
Product: COC/C=C(\O)OC(C)O
Reaction energy: 20 kJ/mol
Barrier: 177 kJ/mol

Reactant: C=CO.COCCC(=O)O
Product: COCCC(=O)OCCO
Reaction energy: -51 kJ/mol
Barrier: 200 kJ/mol

Reactant: C=CO.COCCC(=O)O
Product: C=C(O)C(O)(O)CCOC
Reaction energy: 0 kJ/mol
Barrier: 333 kJ/mol